Calculated reactions, lowest barriers found (electronic energies, gas phase; reactants and products apart; closed-shell steps only)

FC1=NC/C(=C/Cl)SC1
→ C=C(F)N1CC(=S)C1Cl: Ea = 59.4 ± 0.6 kcal/mol, ΔE +31.0 ± 0.6 kcal/mol  ([3,3] sigmatropic shift)
→ C=NC(=C)F.S=C=CCl: Ea = 66.4 ± 0.6 kcal/mol, ΔE +54.3 ± 0.6 kcal/mol  (retro-[4+2] cycloaddition)
→ FC1=NC[C@]2(C1)S[C@H]2Cl: Ea = 68.1 ± 2.1 kcal/mol, ΔE -0.3 ± 0.6 kcal/mol
→ FC1=N[C@H]2[C@H](Cl)[C@H]2SC1: Ea = 73.9 ± 2.1 kcal/mol, ΔE +9.7 ± 0.6 kcal/mol
→ F[C@]12CS[C@@]3(CN13)[C@H]2Cl: Ea = 75.1 ± 2.1 kcal/mol, ΔE +62.8 ± 0.6 kcal/mol
→ Cl/C=C1/CN=C=CS1.F: Ea = 81.0 ± 0.6 kcal/mol, ΔE +49.0 ± 0.6 kcal/mol  (loss of hydrogen fluoride)
→ FC1=NCC(CCl)=[S+][CH-]1: Ea = 81.6 ± 2.1 kcal/mol, ΔE +24.0 ± 0.6 kcal/mol  ([1,4] hydrogen shift)
→ F/C(CS)=N/C=C=CCl: Ea = 81.7 ± 0.7 kcal/mol, ΔE +35.3 ± 0.6 kcal/mol

* * *

C#CC(F)(CNC)NCl
→ C#C/C(CNC)=N\Cl.F: Ea = 43.3 ± 0.7 kcal/mol, ΔE +6.0 ± 0.6 kcal/mol  (loss of hydrogen fluoride)
→ C#C/C(=C/NC)NCl.F: Ea = 47.5 ± 0.6 kcal/mol, ΔE +5.9 ± 0.6 kcal/mol  (loss of hydrogen fluoride)
→ C#C/C(F)=N/CNC.Cl: Ea = 48.0 ± 0.6 kcal/mol, ΔE -10.7 ± 0.6 kcal/mol  (loss of hydrogen chloride)
→ C#C/C(CNC)=N/Cl.F: Ea = 48.4 ± 0.6 kcal/mol, ΔE +7.7 ± 0.6 kcal/mol  (loss of hydrogen fluoride)
→ C=C=C(F)NCl.C=NC: Ea = 54.9 ± 0.6 kcal/mol, ΔE +26.6 ± 0.6 kcal/mol
→ C#C/N=C(/F)CNC.Cl: Ea = 67.6 ± 0.7 kcal/mol, ΔE -10.0 ± 0.6 kcal/mol  (loss of hydrogen chloride)
→ C#C.CNC/C(F)=N/Cl: Ea = 78.7 ± 0.7 kcal/mol, ΔE +15.5 ± 0.6 kcal/mol  (loss of acetylene)
→ C=C1N(Cl)C1(F)CNC: Ea = 86.6 ± 0.6 kcal/mol, ΔE +7.9 ± 0.6 kcal/mol

* * *

CC1=CCC1C#CN=O
→ C=C/C(C)=C\C#CN=O: Ea = 33.9 ± 0.7 kcal/mol, ΔE -13.7 ± 0.6 kcal/mol  (ring opening)
→ CC1=CCC1=C=C=NO: Ea = 53.7 ± 0.7 kcal/mol, ΔE -15.2 ± 0.6 kcal/mol  ([1,5] hydrogen shift)

* * *

C=C/C(Cl)=C/CC
→ CCC1CC=C1Cl: Ea = 43.7 ± 0.5 kcal/mol, ΔE +9.1 ± 0.5 kcal/mol  (ring closure (ring of 4))
→ C/C=C/C(Cl)=C\C: Ea = 71.9 ± 0.5 kcal/mol, ΔE -1.3 ± 0.5 kcal/mol  ([1,5] hydrogen shift)
→ C/C=C(/Cl)C1CC1: Ea = 74.6 ± 0.5 kcal/mol, ΔE +9.9 ± 0.5 kcal/mol

* * *

C#CC1(N)C=C1.CC/C=C/CN1NO1
→ CCC(/C=C/N1NO1)/C=C/C1(N)C=C1: Ea = 35.8 ± 1.0 kcal/mol, ΔE -36.7 ± 1.0 kcal/mol  (addition)

* * *

C=C1[C@H]2N[C@@H]1N=C(N)C2=O
→ C=C1C=N[C@]2(N)N[C@H]1C2=O: Ea = 38.2 ± 2.1 kcal/mol, ΔE +1.2 ± 0.7 kcal/mol  ([1,3] shift of a group)
→ C=C1C=NC1C(=O)C(=N)N: Ea = 72.1 ± 0.7 kcal/mol, ΔE +7.2 ± 0.7 kcal/mol
→ C[C@]12[C@H]3N=C(N)C(=O)[C@@H]1N32: Ea = 74.5 ± 0.7 kcal/mol, ΔE +2.9 ± 0.7 kcal/mol
→ C=C1[C@@H](N=C=N)N[C@H]1[C]O: Ea = 88.5 ± 0.7 kcal/mol, ΔE +63.6 ± 0.7 kcal/mol
→ C#CC1N=C(N)C(=O)CN1: Ea = 89.4 ± 0.7 kcal/mol, ΔE +7.1 ± 0.7 kcal/mol

* * *

C=C(C=C(C)C)CBr
→ C=C(C)/C=C(\C)CBr: Ea = 38.2 ± 0.6 kcal/mol, ΔE -0.4 ± 0.6 kcal/mol  ([1,5] hydrogen shift)
→ CC(C)=CC1(Br)CC1: Ea = 60.1 ± 2.1 kcal/mol, ΔE +8.9 ± 0.6 kcal/mol

* * *

CO/C(N)=C/CCl
→ C=CC(=N)OC.Cl: Ea = 13.9 ± 0.5 kcal/mol, ΔE +9.0 ± 0.5 kcal/mol  (loss of hydrogen chloride)
→ CC(CCl)C(N)=O: Ea = 64.2 ± 0.5 kcal/mol, ΔE -32.3 ± 0.5 kcal/mol  ([1,3] shift of a group)
→ CO.NC#CCCl: Ea = 81.3 ± 0.5 kcal/mol, ΔE +43.7 ± 0.5 kcal/mol  (loss of methanol)

* * *

C[C@H]1C=CC=N[C@@]1(C)O
→ CC(=O)C(C)/C=C\C=N: Ea = 43.9 ± 0.6 kcal/mol, ΔE +8.9 ± 0.6 kcal/mol
→ C.CC1C=CC=NC1=O: Ea = 89.6 ± 0.6 kcal/mol, ΔE +7.9 ± 0.6 kcal/mol  (loss of methane)

* * *

CC(C)C(C)(Cl)CCO
→ CC(C)=C(C)CCO.Cl: Ea = 43.4 ± 0.6 kcal/mol, ΔE +17.5 ± 0.6 kcal/mol  (loss of hydrogen chloride)
→ C=C(CCO)C(C)C.Cl: Ea = 51.2 ± 0.6 kcal/mol, ΔE +18.7 ± 0.6 kcal/mol  (loss of hydrogen chloride)
→ C/C(=C/CO)C(C)C.Cl: Ea = 51.7 ± 0.6 kcal/mol, ΔE +19.8 ± 0.6 kcal/mol  (loss of hydrogen chloride)
→ C=CC(C)(Cl)C(C)C.O: Ea = 68.5 ± 0.6 kcal/mol, ΔE +11.8 ± 0.6 kcal/mol  (loss of water)
→ C=O.CC(C)C(C)(C)Cl: Ea = 94.3 ± 0.6 kcal/mol, ΔE +17.0 ± 0.6 kcal/mol  (loss of formaldehyde)
→ C[C@H]1CCC[C@@]1(C)Cl.O: Ea = 97.4 ± 0.6 kcal/mol, ΔE -7.2 ± 0.6 kcal/mol  (loss of water)

* * *

C=C(CC(C)=N)NC
→ C=C1CC(C)(N)N1C: Ea = 60.9 ± 0.6 kcal/mol, ΔE +8.9 ± 0.6 kcal/mol
→ C/N=C(/C)CC(C)=N: Ea = 64.8 ± 0.6 kcal/mol, ΔE -0.5 ± 0.6 kcal/mol  ([1,3] hydrogen shift)
→ C=C(N)CC(=C)NC: Ea = 68.3 ± 0.6 kcal/mol, ΔE +3.0 ± 0.6 kcal/mol  ([1,3] hydrogen shift)
→ C=C(C)NC.CC#N: Ea = 97.6 ± 0.6 kcal/mol, ΔE +6.7 ± 0.6 kcal/mol
→ CNC1CN=C(C)C1: Ea = 99.2 ± 0.6 kcal/mol, ΔE -6.0 ± 0.6 kcal/mol
→ C=C=NC.CC(C)=N: Ea = 107.8 ± 0.6 kcal/mol, ΔE +30.3 ± 0.6 kcal/mol

* * *

C=C(C)C1C/C(=N/O)N1
→ C=C(C)/C=[NH+]/C(=C)[N-]O: Ea = 43.9 ± 2.1 kcal/mol, ΔE +36.3 ± 2.1 kcal/mol  (ring opening)